CCCN=C=S with 10 partners: lowest computed barriers found (gas phase, no zero-point energy; relative to separate molecules; ±0.6 kcal/mol)

- dimethylborane → CCCN(C=S)B(C)C (barrier 5.3 kcal/mol, reaction energy -46.0 kcal/mol)
- hydrogen chloride → CCCNC(=S)Cl (barrier 24.3 kcal/mol, reaction energy -7.9 kcal/mol)
- cyclopentadiene → CCC/N=C1/S[C@H]2C=C[C@@H]1C2 (barrier 26.5 kcal/mol, reaction energy -8.9 kcal/mol)
- phosphaethene → CC/C=N\C(=S)PC (barrier 26.9 kcal/mol, reaction energy -16.1 kcal/mol)
- methylamine → CCC/N=C(/S)NC (barrier 29.2 kcal/mol, reaction energy -2.4 kcal/mol)
- imidazole → CCCN1C(=S)[C@H]2C=N[C@@H]1N2 (barrier 34.1 kcal/mol, reaction energy 10.3 kcal/mol)
- isoprene → CCCN1CC(C)=CCC1=S (barrier 35.1 kcal/mol, reaction energy -30.3 kcal/mol)
- vinyl alcohol → CC/C=N\C(=S)C(C)O (barrier 37.4 kcal/mol, reaction energy -11.4 kcal/mol)
- hydrogen fluoride → CCCNC(F)=S (barrier 37.9 kcal/mol, reaction energy -7.5 kcal/mol)
- ethanol → CCC/N=C(/S)OCC (barrier 40.0 kcal/mol, reaction energy -0.5 kcal/mol)